Computed reactions, easiest found (gas phase, electronic energies; reactants and products apart; closed-shell steps only; from a machine-learned potential)

Start: CO/N=C/B(O)N(C)C

| product | reaction energy (kJ/mol) | barrier (kJ/mol) | kind |
|---|---|---|---|
| [CH]N(OC)B(O)N(C)C | +153 ± 3 | 197 ± 3 | [1,2] shift of a group |
| CN(C)B(O)C#N.CO | -122 ± 3 | 237 ± 3 | loss of methanol |

Start: C=C(O)O[Si](C)(Cl)C(=C)C

| product | reaction energy (kJ/mol) | barrier (kJ/mol) | kind |
|---|---|---|---|
| C=C(C)[Si](C)(O)Cl.C=C=O | +42 ± 3 | 200 ± 3 | loss of ketene |
| C=C(C)[Si](C)(Cl)OC(C)=O | -104 ± 3 | 211 ± 3 | [1,3] hydrogen shift |
| C#CO[Si](C)(Cl)C(=C)C.O | +176 ± 3 | 373 ± 3 | loss of water |

Start: O=C(/C=C/F)CO

| product | reaction energy (kJ/mol) | barrier (kJ/mol) | kind |
|---|---|---|---|
| OCC1=CC(F)O1 | +107 ± 2 | 195 ± 2 | ring closure (ring of 4) |
| O=C/C(O)=C\CF | -1 ± 2 | 242 ± 2 |  |
| O=C1COC(F)C1 | -63 ± 2 | 251 ± 2 |  |
| C=O.O=C=CCF | +110 ± 2 | 281 ± 2 | loss of formaldehyde |
| O/C=C(O)\C=C\F | +54 ± 2 | 289 ± 2 | [1,3] hydrogen shift |
| C#CC(=O)CO.F | +123 ± 2 | 338 ± 2 | loss of hydrogen fluoride |
| O=C1COC1CF | +62 ± 2 | 344 ± 2 |  |
| O=CC(=O)/C=C/F.[H][H] | +129 ± 2 | 414 ± 2 | loss of hydrogen |

Start: C=CC(F)NO.C=CNC(=O)O

| product | reaction energy (kJ/mol) | barrier (kJ/mol) | kind |
|---|---|---|---|
| CC(C/C=C(/F)NO)NC(=O)O | -106 ± 4 | 165 ± 4 | addition |
| C=CNC(=O)N(O)C(F)C=C.O | +3 ± 4 | 207 ± 4 |  |
| N=CC[C@@H](CC(=O)O)[C@H](F)NO | -88 ± 4 | 219 ± 4 |  |
| C=C[C@@H](F)N(O)[C@H](C)NC(=O)O | -86 ± 4 | 223 ± 4 | addition |

Start: CC[C@@](C)(N)[C@H](C)F

| product | reaction energy (kJ/mol) | barrier (kJ/mol) | kind |
|---|---|---|---|
| C=CC(C)(N)CC.F | +72 ± 2 | 246 ± 2 | loss of hydrogen fluoride |
| CCC(C)([NH3+])[C-](C)F | +301 ± 2 | 305 ± 2 | [1,3] hydrogen shift |
| C/C=C(\C)C(C)F.N | +68 ± 2 | 314 ± 2 | loss of ammonia |
| C=C(N)C(C)F.CC | +82 ± 2 | 450 ± 2 | loss of ethane |
| CCC(C)(C)C(N)F | -20 ± 2 | 506 ± 2 |  |

Start: CC=C=CSCCC

| product | reaction energy (kJ/mol) | barrier (kJ/mol) | kind |
|---|---|---|---|
| C/C=C/[CH-]/[S+]=C\CC | +66 ± 2 | 176 ± 2 | [1,4] hydrogen shift |
| C/C=C\C=S.C=CC | +35 ± 2 | 188 ± 2 | loss of propene |
| C/C=C/C=S.C=CC | +27 ± 2 | 189 ± 2 | loss of propene |
| C#CCC.CCC=S | +100 ± 2 | 190 ± 2 |  |

Start: CC[C@@H]1[C@H](C)OCC1(C)C

| product | reaction energy (kJ/mol) | barrier (kJ/mol) | kind |
|---|---|---|---|
| C=CC(CC)C(C)(C)CO | +54 ± 2 | 281 ± 2 |  |
| C/C=C/C(C)(C)COCC | +70 ± 2 | 361 ± 9 |  |
| CCC(CC)C(C)(C)C=O | +9 ± 2 | 386 ± 9 |  |
| CCC(C(C)=O)C(C)(C)C | -28 ± 2 | 395 ± 9 |  |

Start: BC(=C)CNC

| product | reaction energy (kJ/mol) | barrier (kJ/mol) | kind |
|---|---|---|---|
| [BH3-]C(=C)/C=[NH+]/C | +59 ± 2 | 104 ± 2 | [1,3] hydrogen shift |
| [BH2-]=C(C)C[NH+]=C | +112 ± 2 | 130 ± 2 | [1,5] hydrogen shift |
| CNCC1BC1 | +56 ± 2 | 200 ± 2 |  |
| BCNCC=C | +21 ± 2 | 206 ± 2 |  |